Calculated reactions, lowest barriers found (gas phase, electronic energies; from a machine-learned potential)

reaction, barrier, reaction energy (kJ/mol)
CP[C@@]1(CBr)C[C@@H](C)S1 -> C/P=C(\CBr)CC(C)S | 206 ± 9 | +17 ± 3
CP[C@@]1(CBr)C[C@@H](C)S1 -> C/P=C(/CBr)CC(C)S | 281 ± 3 | +13 ± 3